Easiest reactions found, calculated (gas phase, electronic energies; relative to separate molecules; from a machine-learned potential, ±0.6 kcal/mol)

**C=C(C)C1=CCC1.CN**
  CNC1CCC1=C(C)C   activation energy 36.1 kcal/mol, ΔE -19.5 kcal/mol